Lowest calculated barriers found (gas phase, electronic energies; reactants and products apart; closed-shell steps only)

**C=C(C)/C=C/CCl.C=CO**

| product | barrier (kcal/mol) | reaction energy (kcal/mol) | kind |
|---|---|---|---|
| CC1=C[C@@H](CCl)C[C@@H](O)C1 | 25 ± 1 | -42 ± 1 | [4+2] cycloaddition |
| C=C(C)C(CC=O)CCCl | 31 ± 1 | -28 ± 1 | addition |
| C=C(C)[C@@H](/C=C/Cl)[C@@H](C)O | 37 ± 1 | -17 ± 1 | addition |
| C=C(/C=C/CCl)CC(C)O | 42 ± 1 | -22 ± 1 | addition |

---

**ClC/C=C/c1cccs1**

| product | barrier (kcal/mol) | reaction energy (kcal/mol) | kind |
|---|---|---|---|
| ClC[C@@H]1C=C2SC=C[C@H]21 | 58 ± 1 | 39 ± 1 | ring closure (ring of 4) |
| Cl[C@@H]1C[C@H]1c1cccs1 | 75 ± 1 | 11 ± 1 |  |
| C=C=CC(=S)/C=C/CCl | 108 ± 1 | 46 ± 1 |  |

---

**C#CNOC#C.c1c[pH][nH]oo1**

| product | barrier (kcal/mol) | reaction energy (kcal/mol) | kind |
|---|---|---|---|
| C#CON=C=CC1CPNOO1 | 26 ± 1 | -47 ± 1 | addition |

---

**CC1=C(N)CC=CN1**

| product | barrier (kcal/mol) | reaction energy (kcal/mol) | kind |
|---|---|---|---|
| CC1=C(N)[CH-]C=C[NH2+]1 | 56 ± 1 | 45 ± 1 | hydrogen shift |
| C[C@@H]1N=C[C@H]2C[C@@]12N | 64 ± 1 | 12 ± 1 |  |
| CC(=N)C1(N)C=CC1 | 82 ± 2 | 26 ± 1 | [1,3] shift of a group |
| C[C@@]12N[C@@H]1CCC2=N | 92 ± 1 | 9 ± 1 |  |
| C/C=C\NC(C)=C=N | 108 ± 1 | 33 ± 1 |  |

---

**C=CO.ClC/C=C/c1ccccc1**

| product | barrier (kcal/mol) | reaction energy (kcal/mol) | kind |
|---|---|---|---|
| O[C@@H]1C[C@@H](CCl)C=C2C=CC=C[C@H]21 | 30 ± 1 | -12 ± 1 | [4+2] cycloaddition |
| C[C@@H](O)[C@H](/C=C\Cl)c1ccccc1 | 33 ± 1 | -22 ± 1 | addition |
| O=CCC1CC=CC=C1/C=C/CCl | 46 ± 1 | -2 ± 1 | addition |
| O=CCC1C=C(/C=C/CCl)C=CC1 | 46 ± 1 | 1 ± 1 | addition |
| O=CCC1C=CC(/C=C/CCl)=CC1 | 48 ± 1 | 2 ± 1 | addition |

---

**C=CC[C@@H]1C[C@H](F)C1=O**

| product | barrier (kcal/mol) | reaction energy (kcal/mol) | kind |
|---|---|---|---|
| C=CCOC1=CCC1F | 49 ± 1 | 21 ± 1 | [3,3] sigmatropic shift |
| C=CCC=C.O=C=CF | 52 ± 1 | 42 ± 1 | retro-[2+2] cycloaddition |
| C=CCC=C=O.C=CF | 55 ± 1 | 26 ± 1 | retro-[2+2] cycloaddition |
| C=C/C=C/CC(F)C=O | 67 ± 1 | -3 ± 1 |  |
| FC1CC2=C1OCCC2 | 70 ± 1 | 1 ± 1 |  |
| O=C1CCC=CCC1F | 71 ± 1 | -22 ± 1 |  |
| C[C@H]1C[C@@]12C[C@H](F)C2=O | 73 ± 2 | 3 ± 1 |  |
| C=CCC1=C(O)C(F)C1 | 80 ± 1 | 9 ± 1 |  |

---

**CCNC#C/C(=N\C)OC**

| product | barrier (kcal/mol) | reaction energy (kcal/mol) | kind |
|---|---|---|---|
| C=NC(=C=CNCC)OC | 38 ± 1 | 9 ± 1 | [1,5] hydrogen shift |

---

**BC.C=CCCl**

| product | barrier (kcal/mol) | reaction energy (kcal/mol) | kind |
|---|---|---|---|
| CBCCCCl | -5 ± 1 | -35 ± 1 | addition |
| BC(CC)CCl | 16 ± 1 | -22 ± 1 |  |
| BCC(C)CCl | 17 ± 1 | -28 ± 1 |  |
| CB/C=C\CCl.[H][H] | 21 ± 1 | -2 ± 1 |  |
| C=CC(Cl)BC.[H][H] | 23 ± 1 | -1 ± 1 |  |